Computed reactions and their energies (gas phase, no zero-point energy; relative to separate molecules; machine-learned potential, ±4 kJ/mol)

C/[C:3](Cl)=C/[PH2:4].C1NC([C:2]#[N:1])S1 → C[C@:3](Cl)(C=[PH:4])[C:2]([C@H]1NCS1)=[NH:1] (addition): broken P4–H5; formed N1–H5, C2–C3; ΔE = -42 kJ/mol

C1NC([C:2]#[N:1])S1.P/[CH:4]=C(\Cl)[CH3:3] → P[C@@H:4](C(Cl)=[CH2:3])[C:2]([C@H]1NCS1)=[NH:1] (addition): broken C3–H5; formed N1–H5, C2–C4; ΔE = -40 kJ/mol

---

NO[C:1]1=C([SH:2])C1.OC(F)[C:4](Cl)=[CH2:3] → NO[C@:1]1([C@:4](Cl)([C@@H](O)F)[CH3:3])CC1=[S:2] (addition): broken S2–H5; formed C1–C4, H5–C3; ΔE = -184 kJ/mol

NO[C:1]1=C([SH:2])C1.OC(F)[C:4](Cl)=[CH2:3] → NO[C@:1]1([CH2:3][C@H:4](Cl)[C@@H](O)F)CC1=[S:2] (addition): broken S2–H5; formed C1–C3, H5–C4; ΔE = -182 kJ/mol

NOC1=[C:1](S)[CH2:2]1.OC(F)[C:4](Cl)=[CH2:3] → NOC1=[CH:2][C@@:1]1(S)[C@@:4](Cl)([C@@H](O)F)[CH3:3] (addition): broken C2–H5; formed C1–C4, H5–C3; ΔE = -128 kJ/mol